Calculated relative energies of isomers, kcal/mol (electronic energies, gas phase; best shapes found; machine-learned potential)

| isomer | energy |
|---|---|
| CCCC1=C[P+]1(C)C | 0 |
| C=[P+](C)/C=C/CCC | 6 ± 1 |
| C[C@H]1C[C@@H]1[CH+]P(C)C | 7 ± 1 |
| C[CH+]CC(C)/C=P/C | 36 ± 1 |
| [CH2+]CC/C=C/P(C)C | 47 ± 2 |